Isomers, calculated energies in kcal/mol (gas phase, no zero-point energy; best shapes found; ±0.6 kcal/mol)

FC1=C(S)C(=S)C=CC1 < C=C1C(=S)C(=S)CC1F < F[C@]12C[C@H]1CC(=S)C2=S
0.0, 14.6, 24.7